Loss of hydrogen bromide, calculated (gas phase, no zero-point energy; products apart; closed-shell steps only; machine-learned potential, ±0.03 eV)

(barrier, reaction energy; eV)
C=C=C(S)C(C)(C)Br → Br.C=C=C(S)C(=C)C: 1.78, 0.87
C=C=C(S)C(C)(C)Br → Br.C#CC(S)=C(C)C: 1.79, 0.83
B[C@H](C)[C@@](O)(Br)CN → BC(C)C(=O)CN.Br: 1.33, 0.44
C=N[SiH](CC)C(=O)Br → Br.C=N[Si](=C=O)CC: 1.82, 1.91
OC(CCCl)CCBr → Br.O[C@H]1CC[C@@H]1CCl: 3.46, 0.97
CC(C)C(C)C(=O)Br → Br.C[C@H]1C(=O)C[C@H]1C: 2.86, 1.23